Isomers, calculated energies in kcal/mol (electronic energies, gas phase; best shapes found)

| isomer | energy |
|---|---|
| CC(BF)C=C=C=O | 0.0 |
| CC1BC(=O)C(F)=C1 | 20.3 ± 0.6 |
| C=CB/C=C(\F)C=O | 25.0 ± 0.6 |
| CC1BO[C]C(F)=C1 | 42.1 ± 2.1 |
| C/C=[BH-]/C=C(/F)C#[O+] | 59.0 ± 0.7 |
| C[C@H]1B[C@H]1C(F)=C=O | 63.8 ± 0.6 |

| isomer | energy |
|---|---|
| O=C(O)C[C@]12CCC[C@H]1O2 | 0.0 |
| C=C/C=C/C(O)CC(=O)O | 7.7 ± 0.4 |
| C=CCC(O)/C=C/C(=O)O | 9.6 ± 0.4 |
| C=CCC(O)/C=C\C(=O)O | 13.6 ± 0.4 |
| C=CC[C@H]1O[C@@H]1CC(=O)O | 21.7 ± 0.4 |